Lowest calculated barriers found (gas phase, no zero-point energy; reactants and products apart; closed-shell steps only; machine-learned potential)

# C=C1CC(=N)S1.CC1CC=NN1
  C[C@@H]1C[C@@H]([C@@]2(C)CC(=N)S2)N=N1   barrier 38.0 ± 0.8 kcal/mol, energy change -26.9 ± 0.8 kcal/mol  (addition)

* * *

# OC1=N/C(=C(/F)S)C1
  OC1=[NH+]/C(=C(/F)[S-])C1   barrier 28.0 ± 0.6 kcal/mol, energy change 21.0 ± 0.6 kcal/mol  ([1,4] hydrogen shift)
  O=C1C/C(=C(\F)S)N1   barrier 48.9 ± 0.6 kcal/mol, energy change -17.2 ± 0.6 kcal/mol  ([1,3] hydrogen shift)
  F.OC1=NC(=C=S)C1   barrier 52.1 ± 0.6 kcal/mol, energy change 15.1 ± 0.6 kcal/mol  (loss of hydrogen fluoride)
  C/C(N=C=O)=C(\F)S   barrier 73.4 ± 0.6 kcal/mol, energy change -28.1 ± 0.6 kcal/mol

* * *

# CC1(CCN)O[SiH2]CS1
  C=C(CCN)O[SiH2]CS   barrier 55.8 ± 0.6 kcal/mol, energy change 17.5 ± 0.6 kcal/mol
  C=C(CCN)SC[SiH2]O   barrier 59.6 ± 0.6 kcal/mol, energy change 10.4 ± 0.6 kcal/mol
  C/C(=C\CN)SC[SiH2]O   barrier 60.8 ± 0.6 kcal/mol, energy change 9.9 ± 0.6 kcal/mol
  CC1(CN)CSC[SiH2]O1   barrier 82.6 ± 0.6 kcal/mol, energy change -3.1 ± 0.6 kcal/mol
  C=N.CC1(C)O[SiH2]CS1   barrier 106.4 ± 0.6 kcal/mol, energy change 20.9 ± 0.6 kcal/mol

* * *

# CC1(Cl)CNCS1
  C=C1CNCS1.Cl   barrier 33.0 ± 0.6 kcal/mol, energy change 19.0 ± 0.5 kcal/mol  (loss of hydrogen chloride)
  CC1=CNCS1.Cl   barrier 36.4 ± 0.5 kcal/mol, energy change 17.9 ± 0.5 kcal/mol  (loss of hydrogen chloride)
  CC(=S)CNCCl   barrier 40.4 ± 0.5 kcal/mol, energy change 14.3 ± 0.5 kcal/mol
  C=NCC(C)(S)Cl   barrier 46.7 ± 0.6 kcal/mol, energy change 16.4 ± 0.5 kcal/mol
  C[C@@H]1SCN[C@@H]1Cl   barrier 60.2 ± 0.5 kcal/mol, energy change -0.2 ± 0.5 kcal/mol
  C/C(Cl)=C/NCS   barrier 75.7 ± 2.1 kcal/mol, energy change 13.9 ± 0.5 kcal/mol
  C=NCSC(C)Cl   barrier 100.9 ± 0.5 kcal/mol, energy change 19.0 ± 0.5 kcal/mol